Calculated reactions, lowest barriers found (electronic energies, gas phase; relative to separate molecules; machine-learned potential)

**C[Si](C)(C)C1=CC1.c1ccncc1**
- C[Si](C)(C)[C@@]12C[C@@H]1[C@H]1C=C[C@@H]2N=C1: barrier 19.1 ± 0.9 kcal/mol; energy change -22.7 ± 0.9 kcal/mol  ([4+2] cycloaddition)
- C[Si](C)(CC1C=CCN=C1)C1=CC1: barrier 72.3 ± 0.9 kcal/mol; energy change 13.6 ± 0.9 kcal/mol  (addition)


**C1=C(c2cccs2)C1.c1cc[nH]c1**
- C1=C[C@H]2N[C@@H]1[C@@H]1C[C@]21c1cccs1: barrier 17.1 ± 0.9 kcal/mol; energy change -23.1 ± 0.9 kcal/mol  ([4+2] cycloaddition)
- C1=C[C@@H]([C@@H]2CC=C(C3=CC3)S2)C=N1: barrier 59.1 ± 0.9 kcal/mol; energy change 13.9 ± 0.9 kcal/mol  (addition)
- C1=C[C@@H]([C@@H]2CC=C(C3=CC3)S2)N=C1: barrier 59.9 ± 0.9 kcal/mol; energy change 10.1 ± 0.9 kcal/mol  (addition)
- C1=CC(C2=CC2)(c2cc[nH]c2)SC1: barrier 64.3 ± 0.9 kcal/mol; energy change 1.5 ± 0.9 kcal/mol  (addition)


**O=CC1=CC1.c1cc[nH]c1**
- C1=C[C@@H]2[C@@H]3CC3=CO[C@@H]2N1: barrier 20.0 ± 0.7 kcal/mol; energy change -12.0 ± 0.7 kcal/mol  ([4+2] cycloaddition)
- [O-]/C=C1\C[C@@H]1[C@H]1C=CC=[NH+]1: barrier 22.9 ± 0.7 kcal/mol; energy change 22.4 ± 2.1 kcal/mol  (addition)
- O[C@@H](C1=CC1)[C@@H]1C=CN=C1: barrier 37.0 ± 0.7 kcal/mol; energy change 2.3 ± 0.7 kcal/mol  (addition)
- O=CC1=C[C@@H]1[C@@H]1C=CCN1: barrier 66.1 ± 0.7 kcal/mol; energy change 3.3 ± 0.7 kcal/mol  (addition)


**C1=CC1.c1cc[nH]c1**
- C1=CC(C2CC2)C=N1: barrier 39.0 ± 0.6 kcal/mol; energy change -33.9 ± 0.6 kcal/mol  (addition)
- C1=CC(C2C=C2)CN1: barrier 42.2 ± 0.6 kcal/mol; energy change 0.8 ± 0.6 kcal/mol  (addition)
- c1ccn(C2CC2)c1: barrier 49.0 ± 0.6 kcal/mol; energy change -47.4 ± 0.6 kcal/mol  (addition)